Calculated reactions (gas phase, electronic energies; reactants and products apart)

CC1=C(C#N)[CH2:1][NH:2]1 → CC(C(C#N)=[CH2:1])=[NH:2] (ring opening): broken C1–N2; Ea = 128 ± 2 kJ/mol, ΔE -59 ± 2 kJ/mol

N#CC1=C([CH3:1])[NH:2]C1 → N#C[C-]1C[NH2+:2]C1=[CH2:1] ([1,3] hydrogen shift): broken C1–H3; formed N2–H3; Ea = 330 ± 2 kJ/mol, ΔE 175 ± 2 kJ/mol

CC1=C(C#[N:1])C[NH:2]1 → CC1=[N:2]CC1=C=[NH:1] ([1,5] hydrogen shift): broken N2–H3; formed N1–H3; Ea = 416 ± 2 kJ/mol, ΔE 91 ± 2 kJ/mol


C[C:3]1=[CH:4]C1SN.SC1C(=[CH2:1])C1=[NH:2] → C[C@:3]12[C@H](SN)[C@H:4]1[NH:2]C1=C([C@H]1S)[CH2:1]2 ([4+2] cycloaddition): formed C1–C3, N2–C4; Ea = 74 ± 4 kJ/mol, ΔE -208 ± 4 kJ/mol

N=C1C(S)[C:2]1=[CH2:1].NSC1C([CH3:3])=[CH:4]1 → N=C1[C@H](S)[C@@:2]1([CH3:1])[C@H:4]1C(=[CH2:3])[C@@H]1SN (addition): broken C3–H5; formed C1–H5, C2–C4; Ea = 110 ± 4 kJ/mol, ΔE -200 ± 4 kJ/mol


CC/C(=[N:1]\C)[O:2]/[N:3]=[CH:4]/N → CCC([NH:1]C)=[O:2].N[C:4]#[N:3] (fragmentation): broken O2–N3, C4–H5; formed N1–H5; Ea = 142 ± 3 kJ/mol, ΔE -175 ± 3 kJ/mol


FC1=CC[CH:1]2C=C1[O:2]2 → FC1=CC[CH:1]=CC1=[O:2] (ring opening): broken C1–O2; Ea = 75 ± 2 kJ/mol, ΔE -366 ± 2 kJ/mol

FC1=C[CH2:1][CH:2]2C=C1O2 → F/C(C=[CH2:1])=C1/C=[CH:2]O1 (ring opening): broken C1–C2; Ea = 128 ± 2 kJ/mol, ΔE -117 ± 2 kJ/mol

FC1=C[CH2:1]C2OC1=[CH:2]2 → FC1=C2OC([CH:1]=C1)[CH2:2]2 ([1,5] hydrogen shift): broken C1–H3; formed C2–H3; Ea = 230 ± 2 kJ/mol, ΔE -14 ± 2 kJ/mol


N[C@@H]1CC[C@](Cl)(O[CH:1]=[O:2])N1[NH2:3] → N[C@@H]1CC[C@]2(Cl)O[C@@H:1]([OH:2])[NH:3]N12 (rearrangement): broken N3–H4; formed C1–N3, O2–H4; Ea = 200 ± 3 kJ/mol, ΔE -2 ± 3 kJ/mol

N[N:3]1[C@@](Cl)(OC=O)CC[C@H:2]1[NH2:1] → N[NH:3]C(Cl)(CC[CH:2]=[NH:1])OC=O (rearrangement): broken N1–H4, C2–N3; formed N3–H4; Ea = 256 ± 3 kJ/mol, ΔE 52 ± 3 kJ/mol

NN1[C@@](Cl)(OC=O)C[CH2:3][C@H:2]1[NH2:1] → NN(C(Cl)(C[CH3:3])OC=O)[CH:2]=[NH:1] (rearrangement): broken N1–H4, C2–C3; formed C3–H4; Ea = 428 ± 3 kJ/mol, ΔE 49 ± 3 kJ/mol


N#CC(/C(F)=C\[CH3:1])=[S:2] → N#C/C(=C(\F)C=[CH2:1])[SH:2] ([1,5] hydrogen shift): broken C1–H3; formed S2–H3; Ea = 109 ± 2 kJ/mol, ΔE -13 ± 2 kJ/mol

F/C(=C/[CH3:1])C(=[S:2])[C:3]#[N:4] → F/C(C=[CH2:1])=C1\[S:2][C:3]1=[NH:4] (rearrangement): broken C1–H5; formed S2–C3, N4–H5; Ea = 247 ± 2 kJ/mol, ΔE 91 ± 2 kJ/mol

C/[CH:1]=[C:2](\C(=S)C#N)[F:3] → C[C:1]#[C:2]C(=S)C#N.[FH:3] (loss of hydrogen fluoride): broken C1–H4, C2–F3; formed F3–H4; Ea = 324 ± 2 kJ/mol, ΔE 94 ± 2 kJ/mol


CC[CH:3]([O:2]C(CN)=[CH2:1])[OH:4] → CC[CH:3]=[O:4].NCC([CH3:1])=[O:2] (fragmentation): broken O2–C3, O4–H5; formed C1–H5; Ea = 138 ± 3 kJ/mol, ΔE 1 ± 3 kJ/mol

C=C(CN)[O:1][CH:2](CC)[OH:3] → C=C(CN)[OH:1].CC[CH:2]=[O:3] (fragmentation): broken O1–C2, O3–H4; formed O1–H4; Ea = 202 ± 3 kJ/mol, ΔE 42 ± 3 kJ/mol

CC[CH:3](O)[O:2]C(CN)=[CH2:1] → CC[CH:3](O)[CH2:1]C(CN)=[O:2] ([1,3] shift of a group): broken O2–C3; formed C1–C3; Ea = 291 ± 3 kJ/mol, ΔE -57 ± 3 kJ/mol

C=C(CN)O[CH:1]([OH:2])[CH2:3]C → C=C(CN)O/[CH:1]=[CH:3]/C.[OH2:2] (loss of water): broken C1–O2, C3–H4; formed O2–H4; Ea = 309 ± 3 kJ/mol, ΔE 87 ± 3 kJ/mol

CCC(O)O[C:2](C[NH2:3])=[CH2:1] → CC[C@@H](O)O[C@:2]1([CH3:1])C[NH:3]1 (rearrangement): broken N3–H4; formed C1–H4, C2–N3; Ea = 311 ± 3 kJ/mol, ΔE 32 ± 3 kJ/mol


C[CH:1](C)[O:2]/C(N)=[CH:3]\N → C[CH:1](C)[CH:3](N)C(N)=[O:2] ([1,3] shift of a group): broken C1–O2; formed C1–C3; Ea = 182 ± 9 kJ/mol, ΔE -134 ± 2 kJ/mol

C[CH:1](C)[O:2]/C(N)=C\[NH2:3] → C[CH:1](C)[NH2+:3]/C=C(/N)[O-:2] ([1,4] shift of a group): broken C1–O2; formed C1–N3; Ea = 184 ± 9 kJ/mol, ΔE 20 ± 2 kJ/mol

CC(C)[O:1]/[C:2](N)=C\[NH2:3] → CC(C)[OH:1].N[C:2]C=[NH:3] (fragmentation): broken O1–C2, N3–H4; formed O1–H4; Ea = 222 ± 2 kJ/mol, ΔE 208 ± 2 kJ/mol

C[CH:2]([CH3:1])[O:3]/C(N)=C\N → C[CH:2]=[CH2:1].N/C=C(/N)[OH:3] (loss of propene): broken C1–H4, C2–O3; formed O3–H4; Ea = 276 ± 2 kJ/mol, ΔE 59 ± 2 kJ/mol